Computed reactant, transition state and product (gas phase, electronic energies; from a machine-learned potential, ±0.5 kcal/mol)

C=COS(C)(=O)=O → C#C.CS(=O)(=O)O (loss of acetylene)

13
reactant, positions in Å
C -0.426 1.517 -0.276
C 0.827 1.731 0.104
O -0.976 0.367 -0.830
S -0.232 -1.047 -0.820
C -0.269 -1.452 0.891
O 1.120 -0.886 -1.232
O -1.114 -1.903 -1.524
H -1.204 2.260 -0.197
H 1.053 2.699 0.522
H 1.616 1.008 -0.011
H 0.208 -2.423 0.984
H -1.307 -1.502 1.204
H 0.282 -0.701 1.448

13
transition state, 53.5 kcal/mol above the reactant
C -0.230 2.004 -0.156
C 1.013 1.875 -0.182
O -1.144 0.304 -0.673
S -0.359 -0.943 -0.655
C -0.438 -1.543 0.997
O 1.081 -0.588 -0.864
O -0.816 -1.964 -1.527
H -1.220 2.390 -0.075
H 1.855 2.514 0.003
H 1.199 0.607 -0.545
H 0.187 -2.429 1.060
H -1.473 -1.790 1.210
H -0.078 -0.767 1.668

13
product, 20.9 kcal/mol relative to the reactant
C 0.316 2.486 -0.127
C 1.515 2.538 -0.019
O -1.553 0.096 -0.654
S -0.693 -1.044 -0.643
C -0.646 -1.692 0.990
O 0.790 -0.547 -0.844
O -0.890 -2.116 -1.549
H -0.739 2.392 -0.235
H 2.571 2.612 0.075
H 0.846 0.404 -0.637
H 0.105 -2.475 1.027
H -1.632 -2.098 1.195
H -0.413 -0.888 1.682

Changing bonds at start, saddle and product (Å; atoms numbered as listed): C1–O3 1.39, 2.00, 3.08; C2–H10 1.08, 1.33, 2.32; O6–H10 2.31, 1.24, 0.97


NCC(C=O)CCO → NC[C@H]1CCO[C@H]1O

19
reactant, positions in Å
C 0.766 0.326 -0.644
C -0.389 0.009 0.294
C -1.651 -0.427 -0.457
N -1.426 -1.709 -1.116
C 2.128 0.163 0.007
O 2.247 0.845 1.244
C -0.764 1.164 1.189
O -0.292 2.276 1.131
H 0.650 1.347 -1.012
H 0.712 -0.346 -1.500
H -0.114 -0.811 0.970
H -2.501 -0.439 0.237
H -1.875 0.314 -1.227
H -2.211 -1.946 -1.706
H -1.344 -2.446 -0.429
H 2.906 0.490 -0.690
H 2.308 -0.888 0.234
H 1.847 1.713 1.144
H -1.560 0.944 1.923

19
transition state, 35.1 kcal/mol above the reactant
C 0.907 -0.143 -0.692
C -0.289 -0.269 0.250
C -1.636 -0.156 -0.442
N -1.789 -1.232 -1.420
C 2.069 0.121 0.249
O 1.551 0.957 1.309
C -0.100 0.860 1.249
O -0.244 2.098 0.827
H 0.750 0.706 -1.357
H 1.057 -1.032 -1.296
H -0.228 -1.223 0.786
H -2.430 -0.135 0.313
H -1.666 0.800 -0.963
H -2.616 -1.078 -1.980
H -1.924 -2.117 -0.947
H 2.909 0.636 -0.209
H 2.423 -0.795 0.718
H 1.079 1.941 0.916
H -0.384 0.637 2.282

19
product, -7.3 kcal/mol relative to the reactant
C 0.965 -0.292 -0.707
C -0.248 -0.293 0.222
C -1.581 -0.082 -0.463
N -1.853 -1.205 -1.362
C 2.114 -0.012 0.254
O 1.531 0.623 1.411
C 0.155 0.789 1.208
O -0.135 2.042 0.625
H 0.857 0.513 -1.432
H 1.083 -1.228 -1.247
H -0.271 -1.236 0.781
H -2.361 0.071 0.292
H -1.530 0.827 -1.060
H -2.695 -1.032 -1.895
H -2.019 -2.048 -0.827
H 2.871 0.647 -0.166
H 2.596 -0.928 0.596
H 0.285 2.709 1.173
H -0.321 0.712 2.187

Changing bonds at start, saddle and product (Å; atoms numbered as listed): O6–H18 0.96, 1.16, 2.44; O6–C7 3.03, 1.66, 1.40; O8–H18 2.21, 1.34, 0.96